[R]C(CO)CC(F)(F)F (loss of water): calculated barriers against R (electronic energies, gas phase; closed-shell steps only; lowest routes found; ±0.7 kcal/mol)

R = hydroxymethyl: OCC(CO)CC(F)(F)F → C=C(CO)CC(F)(F)F.O

barrier, kcal/mol
OCC(CO)CC(F)(F)F → C=C(CO)CC(F)(F)F.O: 69.1
CSC(CO)CC(F)(F)F → C=C(CC(F)(F)F)SC.O: 69.9
OCCCC(F)(F)F → C=CCC(F)(F)F.O: 70.6
C#CCC(CO)CC(F)(F)F → C#CCC(=C)CC(F)(F)F.O: 72.3
OCCC(CO)CC(F)(F)F → C=C(CCO)CC(F)(F)F.O: 73.6
OCC(F)CC(F)(F)F → C=C(F)CC(F)(F)F.O: 76.8